Lowest calculated barriers found (gas phase, electronic energies; products apart; ±0.6 kcal/mol)

**CBC(C=C=O)CN**

| product | barrier (kcal/mol) | reaction energy (kcal/mol) |
|---|---|---|
| CBC(C=O)/C=C\N | 29.5 | -7.7 |
| C=N.CB/C=C/C=O | 55.5 | +20.6 |
| O=C1C[BH-]2[NH2+]CC2C1 | 67.7 | -29.9 |